Dissociation, calculated barrier (gas phase, electronic energies; closed-shell steps only)

barrier in kJ/mol
- CC(=C=O)C(N)N → CC#C[O-].NC=[NH2+]: 153 ± 2
- CC(C)C(=N)[BH2-]C1=NC1(C)C#[O+] → CC1=[N+]=C1[BH2-]C(=N)C(C)C.[C-]#[O+]: 103 ± 4
- NC([O-])/C=C/c1ccc(Cl)cc1 → NC=O.[CH-]=Cc1ccc(Cl)cc1: 108 ± 4
- CC1=CC(Br)NN1 → Cc1cc[nH][nH+]1.[Br-]: 5 ± 2
- CCC(OCSP)OC(C)C → C=[S+]P.CCC([O-])OC(C)C: 344 ± 9
- CC(C)=C(C)C(C)(N)Cl → CC(=[NH2+])C(C)=C(C)C.[Cl-]: 69 ± 3